Isomers, calculated energies in kcal/mol (gas phase, no zero-point energy; best shapes found; from a machine-learned potential, ±0.6 kcal/mol)

| isomer | energy |
|---|---|
| C/C=C1/C(=O)CBC1C | 0 |
| BC1=C(CC)C(=O)CC1 | 1 |
| BC(=C)/C(=C\C)C(=C)O | 33 |
| C=C1[BH-]2C(C)C21C(C)=[OH+] | 33 |

---

| isomer | energy |
|---|---|
| O=C/C=C/C/C=C/Br | 0 |
| O/C=C/C=C/C=C/Br | 1 |
| O/C=C/[C@@H]1C=C[C@H]1Br | 15 |
| OC=C=C/C=C/CBr | 19 |

---

| isomer | energy |
|---|---|
| NC1=C(C=C=C2NN2)C=NC1 | 0 |
| N=[NH+][CH-]C1=CC12C=NC=C2N | 11 |
| NC1=CN=CC12C=C2C1NN1 | 15 |

---

| isomer | energy |
|---|---|
| C=C=C1C=CSC(=N)O1 | 0 |
| C#CC1=CCSC(=N)O1 | 1 |
| C#C/C(=C/CS)OC#N | 22 |

---

| isomer | energy |
|---|---|
| C=C1CP(O)OC1=C | 0 |
| C=C1OP(C)OC1=C | 9 |
| C#CC(=C)OP(C)O | 35 |

---

| isomer | energy |
|---|---|
| C1=CCC(C2CC2)C=C1 | 0 |
| C=C/C=C\C=C/C1CC1 | 18 |
| C=C[C@@H]1C[C@@H]1C=C1CC1 | 39 |

---

| isomer | energy |
|---|---|
| F[C@@H]1CCS[C@H]1S | 0 |
| FCCCSC=S | 11 |
| FC(C=S)CCS | 19 |

---

| isomer | energy |
|---|---|
| C/C(S)=C/C=N/N | 0 |
| CC(=S)C/C=N/N | 2 |
| CC1C=CN(N)S1 | 8 |
| CC1C=C[N-][NH2+]S1 | 31 |

---

| isomer | energy |
|---|---|
| CC(CS)N(C)/C(N)=N/N | 0 |
| CC(CS)[NH+](C)C(=N)[N-]N | 30 |
| CC(CS)N(C)/C(N)=[NH+]/[NH-] | 30 |

---

| isomer | energy |
|---|---|
| NC/C(=C/O)N=C=O | 0 |
| N=CC(C=O)C(=N)O | 7 |
| NCC1(C=O)NC1=O | 28 |